Isomers by computed energy, kJ/mol (gas phase, electronic energies; best shapes found; from a machine-learned potential, ±2 kJ/mol)

| isomer | energy |
|---|---|
| C/C=C\NC(C)N(C)C=N | 0 |
| C=C[C@H]1N[C@H](C)N(C)[C@H]1N | 11 |
| C=C[C@H](C=N)N[C@H](C)NC | 59 |
| C=C[C@H]([C]N)N[C@H](C)NC | 191 |
| C=[C-][C@H]1[NH2+][C@H](C)N(C)[C@H]1N | 265 |

| isomer | energy |
|---|---|
| O=C1COCN=C1Cl | 0 |
| O=CC1OCN=C1Cl | 11 |
| C=NC(Cl)C(=O)C=O | 44 |
| C=[NH+]/C(Cl)=C(/[O-])C=O | 77 |
| O=C=C1OCNC1Cl | 88 |
| O=C=COC/N=C\Cl | 138 |
| O=C=COC/N=C/Cl | 138 |